Loss of formic acid: 6 computed examples (electronic energies, gas phase; products apart; closed-shell steps only; ±0.6 kcal/mol)

reaction energy, barrier in kcal/mol
- O[C@H]1ON=C2N[C@@]2(P)O1 → N#CNC(=O)P.O=CO: -89, 17
- C=C(N)C(N)C(O)O → C/C(N)=C\N.O=CO: 5, 30
- OCOC(=S)/N=C1/CN1 → O=CO.S=C=NC1CN1: -18, 44
- C/C=C(\C=O)N(O)CC → CC=C=NCC.O=CO: -25, 56
- CCN[C@H](O)O[C@@H](C)CC → CCNC(C)CC.O=CO: 0, 70
- C=C(N)C(N)C(O)O → C=C(N)CN.O=CO: 4, 78